Lowest calculated barriers found (gas phase, electronic energies; products apart; machine-learned potential)

Start: N#CC(=S)C1(N)C=C1
→ NC1=CC1N=C=C=S: energy change 34.5 ± 2.1 kcal/mol; activation energy 53.9 ± 0.6 kcal/mol


Start: CN(C#CN)C(=O)S
→ CN1[C]C(N)SC1=O: energy change -6.2 ± 0.6 kcal/mol; activation energy 25.9 ± 0.6 kcal/mol
→ CN(C#CN)C(O)=S: energy change 4.2 ± 0.6 kcal/mol; activation energy 31.7 ± 0.6 kcal/mol
→ CNC#CN.O=C=S: energy change 4.3 ± 0.6 kcal/mol; activation energy 40.1 ± 0.6 kcal/mol


Start: CO/C(C)=C/C(N)OC
→ C=O.COC(C)/C=C/N: energy change 15.3 ± 0.6 kcal/mol; activation energy 47.9 ± 0.6 kcal/mol
→ C=C(/C=C/N)OC.CO: energy change 14.6 ± 0.6 kcal/mol; activation energy 48.6 ± 0.6 kcal/mol
→ C=C(/C=C/OC)OC.N: energy change 14.3 ± 0.6 kcal/mol; activation energy 56.2 ± 0.6 kcal/mol
→ C=C(/C=C\N)OC.CO: energy change 13.6 ± 0.6 kcal/mol; activation energy 56.3 ± 0.7 kcal/mol
→ CO[C@@H](C)[C@H]1N[C@@H]1OC: energy change 16.9 ± 0.6 kcal/mol; activation energy 92.8 ± 0.6 kcal/mol